Calculated reactions, lowest barriers found (electronic energies, gas phase; products apart; closed-shell steps only)

Cc1cccc(CC(=O)O)c1
* Cc1cccc(C)c1.O=C=O, barrier 312 ± 2 kJ/mol   ΔE = -25 ± 2 kJ/mol  (loss of carbon dioxide)
* Cc1cccc(C=C(O)O)c1, barrier 313 ± 2 kJ/mol   ΔE = 90 ± 2 kJ/mol  ([1,3] hydrogen shift)
* CC1=C[C@@H]2CC(=O)O[C@H]2C=C1, barrier 352 ± 2 kJ/mol   ΔE = 132 ± 2 kJ/mol
* CC1=C[C@@H]2C=C(O)O[C@H]2C=C1, barrier 418 ± 9 kJ/mol   ΔE = 246 ± 2 kJ/mol


CSCc1cccc(C(F)(F)F)c1
* C=C1C=C(C(F)(F)F)C=CC1.C=S, barrier 258 ± 4 kJ/mol   ΔE = 239 ± 4 kJ/mol
* FC(F)(F)[C@@H]1C=C[C@H]2CSCC2=C1, barrier 363 ± 9 kJ/mol   ΔE = 62 ± 4 kJ/mol


C=Cc1cccc(C)c1
* CC1=CC=CC2=CCC12, barrier 250 ± 2 kJ/mol   ΔE = 177 ± 2 kJ/mol  (ring closure (ring of 4))


CC(=O)OCc1cccc(OS(=O)(=O)O)c1
* C=C1C=C(OS(=O)(=O)O)C=CC1OC(C)=O, barrier 247 ± 5 kJ/mol   ΔE = 125 ± 5 kJ/mol  ([3,3] sigmatropic shift)
* C=C=O.O=S(=O)(O)Oc1cccc(CO)c1, barrier 332 ± 5 kJ/mol   ΔE = 172 ± 5 kJ/mol  (loss of ketene)


O=C(O)CCc1cccc(CC(=O)O)c1
* Cc1cccc(CCC(=O)O)c1.O=C=O, barrier 318 ± 3 kJ/mol   ΔE = -22 ± 3 kJ/mol  (loss of carbon dioxide)


O=C(O)Cc1cccc(Cl)c1
* C=C1C=C(Cl)C=CC1.O=C=O, barrier 231 ± 3 kJ/mol   ΔE = 104 ± 3 kJ/mol  (loss of carbon dioxide)
* C=C1C=CC=C(Cl)C1.O=C=O, barrier 231 ± 3 kJ/mol   ΔE = 99 ± 3 kJ/mol  (loss of carbon dioxide)
* Cc1cccc(Cl)c1.O=C=O, barrier 313 ± 3 kJ/mol   ΔE = -29 ± 3 kJ/mol  (loss of carbon dioxide)
* OC(O)=Cc1cccc(Cl)c1, barrier 317 ± 3 kJ/mol   ΔE = 88 ± 3 kJ/mol  ([1,3] hydrogen shift)
* O=C1C[C@@H]2C=C(Cl)C=C[C@H]2O1, barrier 368 ± 3 kJ/mol   ΔE = 136 ± 3 kJ/mol


O=Cc1cccc(CBr)c1
* C=C1C=CC(Br)C(C=O)=C1, barrier 268 ± 9 kJ/mol   ΔE = 103 ± 3 kJ/mol  ([1,5] shift of a group)
* BrCc1ccccc1.[C-]#[O+], barrier 379 ± 3 kJ/mol   ΔE = 14 ± 3 kJ/mol  (loss of carbon monoxide)


O=[N+]([O-])c1cccc(CBr)c1
* [O-][N+]1=C2C=CC=C(CBr)C2O1, barrier 268 ± 3 kJ/mol   ΔE = 225 ± 3 kJ/mol  (ring closure (ring of 4))
* O=NOc1cccc(CBr)c1, barrier 270 ± 3 kJ/mol   ΔE = 6 ± 3 kJ/mol  ([1,2] shift of a group)
* O=[N+]1C2=CC=C[C@@]([O-])(CBr)[C@@H]21, barrier 588 ± 3 kJ/mol   ΔE = 520 ± 3 kJ/mol


COP(=O)(OC)Oc1cccc(C)c1
* COP1(O)(Oc2cccc(C)c2)CO1, barrier 289 ± 4 kJ/mol   ΔE = 187 ± 4 kJ/mol
* C=O.CO[PH](=O)Oc1cccc(C)c1, barrier 446 ± 4 kJ/mol   ΔE = 185 ± 4 kJ/mol  (loss of formaldehyde)


COOc1cccc(CBr)c1
* C=O.O=C1C=CC=C(CBr)C1, barrier 86 ± 3 kJ/mol   ΔE = -123 ± 3 kJ/mol  (loss of formaldehyde)
* C=C1C=CC(Br)C(OOC)=C1, barrier 266 ± 9 kJ/mol   ΔE = 100 ± 3 kJ/mol  ([1,5] shift of a group)


CS(=O)(=O)Cc1cccc(C2CO2)c1
* CS(=O)(=O)Cc1cccc(CC=O)c1, barrier 226 ± 9 kJ/mol   ΔE = -88 ± 4 kJ/mol
* C=S(=O)(O)Cc1cccc(C2CO2)c1, barrier 270 ± 4 kJ/mol   ΔE = 195 ± 4 kJ/mol  ([1,3] hydrogen shift)


COC(=O)c1cccc(C)c1
* C=O.Cc1cccc([C]O)c1, barrier 440 ± 2 kJ/mol   ΔE = 375 ± 2 kJ/mol  (loss of formaldehyde)